Calculated reactions (electronic energies, gas phase; from a machine-learned potential, ±0.6 kcal/mol)

# C#CC(CC)(OC)SCl
* C=C=C(CC)SCl.C=O, barrier 48.4 kcal/mol
* C#C/C(=C/C)OC.SCl, barrier 48.4 kcal/mol
* C#CC(Cl)(OC)SCC, barrier 50.3 kcal/mol
* CCC1(OC)C=C1SCl, barrier 57.5 kcal/mol
* C=C.C=C=C(OC)SCl, barrier 60.6 kcal/mol
* CCC(=C=COC)SCl, barrier 66.1 kcal/mol
* C#CC(=O)CC.CSCl, barrier 77.4 kcal/mol